[R]C=CCCl with hydroxylamine (addition): calculated barriers for 9 substituents R (gas phase, electronic energies; relative to separate molecules; closed-shell steps only; lowest routes found)

R = 4-methoxyphenyl: COc1ccc(/C=C/CCl)cc1.NO → COc1ccc(CC(CCl)ON)cc1

| R | barrier (kcal/mol) | reaction energy (kcal/mol) |
|---|---|---|
| 2-oxopropyl | 48.6 ± 0.7 | -18.9 ± 0.7 |
| trimethylsilyl | 49.4 ± 0.7 | -18.6 ± 0.7 |
| chloro | 50.5 ± 0.5 | -19.1 ± 0.5 |
| fluoromethyl | 51.3 ± 0.6 | -20.5 ± 0.6 |
| isopropyl | 54.9 ± 0.6 | -17.4 ± 0.6 |
| 4-methoxyphenyl | 55.4 ± 1.0 | -15.9 ± 1.0 |
| phenoxy | 56.5 ± 0.9 | -17.1 ± 0.9 |
| acetamido | 56.9 ± 0.7 | -16.1 ± 0.7 |
| dimethylamino | 59.1 ± 0.7 | -10.7 ± 0.6 |